Calculated relative energies of isomers, kJ/mol (gas phase, no zero-point energy; best shapes found; machine-learned potential, ±3 kJ/mol)

| isomer | energy |
|---|---|
| CC(C)[C@H]1O[Si@H](C)O[C@H]1C | 0 |
| CO[C@@H]1[C@H](C)C[SiH2]O[C@H]1C | 198 |
| CC(C)[C@H]1OC[SiH2]O[C@H]1C | 207 |
| C/C(=C/C(C)C)O[SiH2]CO | 238 |
| C/C=C(\OC[SiH2]O)C(C)C | 242 |
| CCC(OC[SiH]=O)C(C)C | 291 |
| CC(=O)C(OC[SiH3])C(C)C | 355 |

| isomer | energy |
|---|---|
| FC1CC(Cl)=C[SiH2]S1 | 0 |
| FCC1S[SiH2]C=C1Cl | 6 |
| F[C@H]1[C@@H]2S[SiH2]C[C@]12Cl | 73 |
| F[C@H]1[SiH2]S[C@H]2C[C@@]12Cl | 76 |
| FC[C@H]1S[Si@H]2C[C@@]12Cl | 168 |